Calculated start, saddle point and product (electronic energies, gas phase; ±0.4 kcal/mol)

C#CC(=C)C1OCO1 → C#CC(=C)C=O.C=O (retro-[2+2] cycloaddition)

Reactant (Å):
C 2.989 -0.441 -0.528
C 1.804 -0.579 -0.344
C 0.405 -0.684 -0.078
C -0.357 -1.690 -0.521
C -0.168 0.421 0.765
O -0.296 1.665 0.066
C -1.697 1.561 0.295
O -1.568 0.320 0.987
H 4.030 -0.332 -0.702
H 0.067 -2.484 -1.116
H -1.406 -1.717 -0.271
H 0.398 0.537 1.693
H -2.272 1.470 -0.628
H -2.081 2.357 0.934

Transition state (Å), 36.8 kcal/mol above it:
C 3.093 -0.705 0.312
C 1.911 -0.731 0.073
C 0.501 -0.737 -0.156
C -0.122 -1.601 -0.975
C -0.303 0.287 0.517
O -0.987 1.739 -0.655
C -1.835 1.700 0.323
O -1.550 0.069 0.751
H 4.136 -0.693 0.512
H 0.426 -2.362 -1.508
H -1.190 -1.518 -1.112
H 0.238 1.050 1.074
H -2.905 1.751 0.109
H -1.564 2.155 1.287

Product (Å), at -7.0 kcal/mol:
C 3.114 -0.844 -0.281
C 1.930 -1.052 -0.180
C 0.515 -1.197 -0.053
C -0.120 -2.378 -0.059
C -0.272 0.066 0.087
O -0.753 3.160 0.235
C -1.893 2.770 0.314
O -1.473 0.081 0.234
H 4.159 -0.677 -0.367
H 0.418 -3.307 -0.169
H -1.196 -2.395 0.042
H 0.306 1.002 0.046
H -2.508 2.598 -0.581
H -2.373 2.578 1.283

Bond lengths, start to saddle to product (Å; atoms in order): C5–O6 1.43, 1.99, 3.13; C7–O8 1.43, 1.71, 2.72


CN1C=CN/C1=C\P → Cn1ccnc1CP

Reactant (Å):
C -1.349 -1.107 1.213
N -0.643 0.086 0.832
C -0.828 1.365 1.354
C -0.032 2.203 0.665
N 0.640 1.443 -0.282
C 0.252 0.125 -0.211
C 0.651 -0.925 -0.992
P 1.839 -0.630 -2.285
H -2.005 -1.443 0.410
H -1.944 -0.894 2.097
H -0.644 -1.905 1.445
H -1.495 1.549 2.174
H 0.127 3.258 0.771
H 1.277 1.775 -0.982
H 0.235 -1.899 -0.781
H 1.256 -1.305 -3.381
H 2.793 -1.646 -2.051

Transition state (Å), 44.9 kcal/mol above it:
C -1.266 -1.149 1.228
N -0.585 0.048 0.816
C -0.589 1.282 1.453
C 0.191 2.121 0.743
N 0.695 1.397 -0.333
C 0.201 0.117 -0.309
C 0.499 -0.869 -1.221
P 1.621 -0.381 -2.703
H -2.013 -1.444 0.491
H -1.758 -0.964 2.177
H -0.551 -1.964 1.348
H -1.140 1.444 2.360
H 0.445 3.148 0.917
H 1.140 1.776 -1.151
H -0.059 -1.790 -1.222
H 1.481 -1.650 -3.302
H 1.821 -1.071 -1.295

Product (Å), at -17.4 kcal/mol:
C -0.665 -1.327 1.442
N -0.357 -0.020 0.906
C -0.308 1.155 1.620
C 0.024 2.123 0.718
N 0.189 1.577 -0.531
C -0.046 0.289 -0.387
C -0.019 -0.731 -1.475
P 1.291 -0.492 -2.768
H -1.468 -1.794 0.876
H -0.991 -1.209 2.472
H 0.209 -1.975 1.424
H -0.508 1.183 2.677
H 0.162 3.176 0.892
H 1.102 0.895 -2.932
H -0.977 -0.750 -2.001
H 2.371 -0.319 -1.873
H 0.123 -1.730 -1.061

Changing bonds at start, saddle and product (Å; atoms numbered as listed): N5–H14 1.00, 1.01, 2.66; P8–H17 1.41, 1.58, 2.41; C7–H17 2.50, 1.34, 1.09; P8–H14 2.79, 2.70, 1.41